[1,5] hydrogen shift, calculated reaction energy and barrier (gas phase, electronic energies; closed-shell steps only)

(reaction energy, barrier; kcal/mol)
C#C/C(P)=C\C | C=C=C(P)C=C | 0.8 ± 0.4 | 50.8 ± 0.4
S=CC1N=CC=CO1 | S=CC1=NC=CCO1 | -3.5 ± 0.6 | 46.3 ± 0.6
CC(=S)C(O[SiH3])/C(O)=C\N | C[C@H]([S-])[C@H](O[SiH3])C(=[OH+])C=N | 36.1 ± 2.1 | 45.4 ± 2.1
C/C=C1\CCCSB1C | CCC1=[B-](C)[S+]=CCC1 | 43.1 ± 2.1 | 66.1 ± 0.6
C/C(O)=C1\CC=C1O | CC(=O)C1=C(O)CC1 | -18.0 ± 0.3 | 63.0 ± 0.3